Calculated relative energies of isomers, kcal/mol (gas phase, electronic energies; best shapes found; from a machine-learned potential)

C=CC(=N)N(N)CF  0.0
CC1=C(N)N(CF)N1  17.6 ± 0.6
C=C=C(N)N(N)CF  24.1 ± 0.6

---

CBC/C(C)=C\N  0.0
CBC/C(C)=C/N  0.1 ± 0.5
C=C(CN)CBC  7.1 ± 0.5
CB1CC1(C)CN  16.7 ± 0.5
C=BCC(C)CN  21.7 ± 0.5

---

C/C(C=O)=[N+](\[S-])CF  0.0
CC(=C=O)N(S)CF  5.4 ± 0.6
CC(=C\[O-])/[N+](S)=C\F  32.1 ± 0.6
CC(C#[O+])N([S-])CF  32.7 ± 2.1

---

CC1(Cl)OC=CC1=S  0.0
C/C(=C\C=O)C(=S)Cl  10.3 ± 0.6
C/C(=C/C=O)C(=S)Cl  12.0 ± 0.6
CC1(C(=S)Cl)C=CO1  36.2 ± 0.6

---

C=C1C=C[C@@H](F)[C@H]([C@@H](C)O)C1  0.0
C=C1C=C[C@H](F)[C@@H](C)[C@@H](C)O1  10.8 ± 0.8
C=C/C=C\C(F)=C(\C)C(C)O  20.0 ± 0.8
C=C(/C=C\C(F)=C\C)C(C)O  22.5 ± 0.8
C=C=CC[C@@]1(F)O[C@H](C)[C@@H]1C  32.1 ± 0.8
C=C=C/C=C(/F)[C@@H](C)[C@@H](C)O  33.3 ± 0.8
C=C=C[C@@H]1C[C@@H]([C@@H](C)O)[C@@H]1F  40.2 ± 0.8
CC1=C[C@@H]1/C(F)=C(\C)[C@@H](C)O  51.0 ± 0.8

---

C=CNC(C)=C=O  0.0
C=C=C(O)C(C)=N  2.8 ± 0.5
C#C/C(O)=C(/C)N  6.6 ± 0.5
C=C1NC(C)=C1O  10.0 ± 0.5
C=C1N[C@@]2(C)O[C@@H]12  19.2 ± 0.5
C[C@@]12N[C@@]1(C)C2=O  23.2 ± 0.5
CC1=NC(C)=C1O  28.1 ± 0.5
C=C1N2[C@@H](C)[C@]12O  29.5 ± 0.5